Calculated reactions, lowest barriers found (electronic energies, gas phase; reactants and products apart; closed-shell steps only; from a machine-learned potential)

Reactant: CC(C)C#CN
Product: CC(C)C=C=N
Barrier: 74.2 ± 0.4 kcal/mol
Reaction energy: -11.6 ± 0.4 kcal/mol

Reactant: CC(C)C#CN
Product: C[C@@H]1C[C@@H]1[C]N
Barrier: 75.9 ± 0.4 kcal/mol
Reaction energy: 24.7 ± 0.4 kcal/mol

Reactant: CC(C)C#CN
Product: CC=C=C(C)N
Barrier: 81.5 ± 2.1 kcal/mol
Reaction energy: -4.8 ± 0.4 kcal/mol

Reactant: CC(C)C#CN
Product: CC1C/C1=C/N
Barrier: 83.3 ± 2.0 kcal/mol
Reaction energy: 1.6 ± 0.4 kcal/mol

Reactant: CC(C)C#CN
Product: CC(C)=C=C=N.[H][H]
Barrier: 84.2 ± 0.4 kcal/mol
Reaction energy: 32.7 ± 0.4 kcal/mol

Reactant: CC(C)C#CN
Product: CC(C)=C=CN
Barrier: 84.3 ± 0.4 kcal/mol
Reaction energy: -3.8 ± 0.4 kcal/mol

Reactant: CC(C)C#CN
Product: C#CN.C=CC
Barrier: 106.4 ± 0.4 kcal/mol
Reaction energy: 27.0 ± 0.4 kcal/mol

Reactant: CC(C)C#CN
Product: C=C(C)C#CN.[H][H]
Barrier: 121.7 ± 0.4 kcal/mol
Reaction energy: 33.5 ± 0.4 kcal/mol

---

Reactant: C#C[C@@H](Br)O[C@H](N)F
Product: C#CC(Br)OC=N.F
Barrier: 41.1 ± 0.6 kcal/mol
Reaction energy: 9.8 ± 0.6 kcal/mol

Reactant: C#C[C@@H](Br)O[C@H](N)F
Product: C=C=CBr.NC(=O)F
Barrier: 49.7 ± 0.6 kcal/mol
Reaction energy: -18.0 ± 0.6 kcal/mol

Reactant: C#C[C@@H](Br)O[C@H](N)F
Product: N[C@H](F)O[C@H]1C=C1Br
Barrier: 52.0 ± 0.6 kcal/mol
Reaction energy: 11.2 ± 0.6 kcal/mol

Reactant: C#C[C@@H](Br)O[C@H](N)F
Product: FC1NCC(Br)=CO1
Barrier: 84.9 ± 0.6 kcal/mol
Reaction energy: -31.3 ± 0.6 kcal/mol

---

Reactant: CC#C/C=C(\C)CN
Product: C=C(C=C=CC)CN
Barrier: 52.2 ± 0.6 kcal/mol
Reaction energy: 3.1 ± 0.6 kcal/mol

---

Reactant: CP(O)N/C=C/N
Product: CP([O-])/[NH+]=C/CN
Barrier: 41.9 ± 0.5 kcal/mol
Reaction energy: 11.4 ± 0.5 kcal/mol

Reactant: CP(O)N/C=C/N
Product: CP1NCC(N)O1
Barrier: 49.4 ± 0.5 kcal/mol
Reaction energy: -8.5 ± 0.5 kcal/mol

Reactant: CP(O)N/C=C/N
Product: CP1(=O)NCC1N
Barrier: 51.0 ± 0.5 kcal/mol
Reaction energy: -12.6 ± 0.5 kcal/mol

Reactant: CP(O)N/C=C/N
Product: C=PO.N=CCN
Barrier: 57.6 ± 0.5 kcal/mol
Reaction energy: 35.3 ± 0.5 kcal/mol

Reactant: CP(O)N/C=C/N
Product: C.N/C=C/NP=O
Barrier: 59.7 ± 0.5 kcal/mol
Reaction energy: 1.0 ± 0.5 kcal/mol

Reactant: CP(O)N/C=C/N
Product: CP(O)NCC=N
Barrier: 64.0 ± 0.5 kcal/mol
Reaction energy: -1.9 ± 0.5 kcal/mol

Reactant: CP(O)N/C=C/N
Product: C=PN/C=C/N.O
Barrier: 64.4 ± 0.5 kcal/mol
Reaction energy: 37.6 ± 0.5 kcal/mol

Reactant: CP(O)N/C=C/N
Product: C.N/C=C/N=P/O
Barrier: 80.5 ± 0.5 kcal/mol
Reaction energy: 13.3 ± 0.5 kcal/mol

---

Reactant: CC(=O)C(Cl)=C1CNC1
Product: C/C(O)=C(\Cl)C1=CNC1
Barrier: 36.2 ± 0.6 kcal/mol
Reaction energy: 9.8 ± 0.6 kcal/mol

Reactant: CC(=O)C(Cl)=C1CNC1
Product: C=C=O.ClC=C1CNC1
Barrier: 85.7 ± 0.6 kcal/mol
Reaction energy: 32.2 ± 0.6 kcal/mol

Reactant: CC(=O)C(Cl)=C1CNC1
Product: C.O=C=C(Cl)C1=CNC1
Barrier: 91.6 ± 0.7 kcal/mol
Reaction energy: 34.7 ± 0.6 kcal/mol

---

Reactant: COC1(C#N)OC1=O
Product: CO[C]C#N.O=C=O
Barrier: 17.3 ± 0.6 kcal/mol
Reaction energy: 9.3 ± 0.6 kcal/mol

Reactant: COC1(C#N)OC1=O
Product: COC(=O)C#N.[C-]#[O+]
Barrier: 21.8 ± 0.6 kcal/mol
Reaction energy: -31.4 ± 0.6 kcal/mol

---

Reactant: N=C(N)C=C=O.PC1(Cl)CCN1
Product: NC(N)=CC(=O)PC1(Cl)CCN1
Barrier: 23.9 ± 0.8 kcal/mol
Reaction energy: -31.8 ± 0.8 kcal/mol

Reactant: N=C(N)C=C=O.PC1(Cl)CCN1
Product: NC(N)=CC(=O)[C@@H]1CN[C@@]1(P)Cl
Barrier: 39.9 ± 0.8 kcal/mol
Reaction energy: -33.2 ± 0.8 kcal/mol

---

Reactant: C=C(O)CC(C)(CC)C(=C)C
Product: CCC1(C)CC(=O)CC1(C)C
Barrier: 45.4 ± 0.5 kcal/mol
Reaction energy: -28.8 ± 0.5 kcal/mol

Reactant: C=C(O)CC(C)(CC)C(=C)C
Product: CC[C@@]1(C)CC(=O)CC[C@@H]1C
Barrier: 49.7 ± 0.5 kcal/mol
Reaction energy: -30.6 ± 0.4 kcal/mol

Reactant: C=C(O)CC(C)(CC)C(=C)C
Product: C=C1CC(C)(CC)C(C)(C)O1
Barrier: 50.9 ± 0.4 kcal/mol
Reaction energy: -15.7 ± 0.5 kcal/mol

Reactant: C=C(O)CC(C)(CC)C(=C)C
Product: C#CCC(C)(CC)C(=C)C.O
Barrier: 84.9 ± 0.4 kcal/mol
Reaction energy: 29.7 ± 0.4 kcal/mol